Computed reactions, easiest found (electronic energies, gas phase; reactants and products apart; ±0.02 eV)

Reactions of CCC(C)/N=N\C=O
* CC/C(C)=N/N=C\O, barrier 1.32 eV, reaction energy -0.94 eV  ([1,5] hydrogen shift)
* C/C=N/N=C\OCC, barrier 2.71 eV, reaction energy -0.05 eV  ([1,5] shift of a group)
* C[C@H]1[C@@H](C)N=N[C@@H]1O, barrier 3.03 eV, reaction energy -0.73 eV

* * *

Reactions of CN1CNC1(F)S
* C[NH+]1CNC1(F)[S-], barrier 1.20 eV, reaction energy 0.45 eV  ([1,3] hydrogen shift)
* CN(CN)C(F)=S, barrier 1.27 eV, reaction energy -1.06 eV
* CNCNC(F)=S, barrier 1.42 eV, reaction energy -0.94 eV
* C=N/C(S)=N/C.F, barrier 2.02 eV, reaction energy 0.00 eV  (loss of hydrogen fluoride)

* * *

Reactions of C=N/C(O)=C/Br
* OC1=NCC1Br, barrier 1.45 eV, reaction energy -0.07 eV  (ring closure (ring of 4))
* CN1C(=O)C1Br, barrier 2.74 eV, reaction energy 0.58 eV

* * *

Reactions of C=C1OC1=C=O.CC12C=C1C2
* C=C1C(=O)C(=O)C12C=C(C)C2, barrier 0.72 eV, reaction energy -5.44 eV
* C[C@]12C=C1[C@H]2C[C@H]1OC1=C=O, barrier 1.02 eV, reaction energy -1.44 eV  (addition)
* C[C@]12C=C1[C@H]2C[C@@H]1OC1=C=O, barrier 1.06 eV, reaction energy -1.45 eV  (addition)